Addition: 15 computed examples (electronic energies, gas phase; relative to separate molecules; closed-shell steps only; from a machine-learned potential)

reaction energy in kcal/mol
O/C=N/C(S)Cl.O=C/C=C\CF>>O=C[C@H](/C=C/F)[C@H](O)N[C@@H](S)Cl  -11.7 ± 0.8
C=C(F)c1ccno1.NC(O)=C=CO>>[NH2+]=C(O)/C(=C\O)C/C(F)=C1\C=C[N-]O1  3.1 ± 2.2
CCB(C)C.Cc1nc(=O)os1>>CCB(C)CC1(C)NC(=O)OS1  -11.3 ± 0.8
O/C=N/C(S)Cl.O=C/C=C\CF>>O=CN([C@H](S)Cl)[C@H](O)/C=C\CF  -17.2 ± 0.8
C#CC#CCBr.[C-]#[N+]C=C=O>>[C-]#[N+]C(=C=O)C=C=C=CCBr  -32.6 ± 0.8
C=C=C1CC1=C.ON1C=CC1>>C=C1C/C1=C\CC1C=CN1O  -37.9 ± 0.8
O=C(F)C#CCl.OC/C(O)=C/S>>O=C(F)/C(=C\Cl)C(S)C(=O)CO  -54.4 ± 0.8
C/C=C/N(C)P.NC1C=CC1>>CC[C@H]([C@@H]1C=C[C@H]1N)N(C)P  -19.2 ± 0.8
CO/C=C\CO.CSCOCBr>>COCC(CO)CSCOCBr  -22.1 ± 0.8
CC[SiH](C)Cl.FC1=CN=[PH]=C1F>>C[C@H]([Si@H](C)Cl)[C@@]1(F)PNC=C1F  -20.0 ± 0.8
CCC(C)(N)S.O=CN=O>>CC[C@](C)(S)N[C@@H](O)N=O  -16.9 ± 2.1
ClC1CC=CO1.OC1=C(O)ON1>>O=C1NO[C@]1(O)[C@@H]1CO[C@@H](Cl)C1  -58.0 ± 0.8
C1=CNCCC1.C=C=C(Br)C#N>>C=C[C@](Br)(C#N)[C@H]1C=NCCC1  -39.6 ± 0.8
CSC(=O)CO.C[C@H]1C2=C(F)[C@H]21>>CS[C@H](CO)O[C@]12C(F)=C1[C@H]2C  -4.6 ± 0.8
ClC1=NNC1.N/C=C(\S)CO>>N[C@H](/C(S)=C/O)[C@]1(Cl)CNN1  -19.7 ± 0.8